Calculated reactions, lowest barriers found (electronic energies, gas phase; products apart; from a machine-learned potential, ±3 kJ/mol)

reaction, reaction energy, barrier (kJ/mol)
C=C(N)C(C)(OC)OC -> C=O.CO/C(C)=C(/C)N | 70 | 218
C=C(N)C(C)(OC)OC -> COC(C)(OC)C(C)=N | -13 | 278
C=C(N)C(C)(OC)OC -> C=[O+][C-](C)C(=C)N.CO | 263 | 306